Easiest computed reactions found for O=C(F)CB(O)O, by partner (gas phase, electronic energies; reactants and products apart; machine-learned potential, ±0.7 kcal/mol)

| partner | products | barrier (kcal/mol) | reaction energy (kcal/mol) |
|---|---|---|---|
| formonitrile oxide | OB(O)CC1(F)OC=NO1 | 23 | -30 |
| hydrogen chloride | F.O=C(Cl)CB(O)O | 25 | 1 |
| phosphaethene | CPO/C(F)=C\B(O)O | 28 | -15 |
| phenol | F.O=C(CB(O)O)Oc1ccccc1 | 31 | -4 |
| cyclopentadiene | OB(O)/C=C(/F)OC1C=CCC1 | 41 | 5 |
| hydrogen cyanide | N=COB(O)CC(=O)F | 51 | -10 |